Easiest reactions found, calculated (gas phase, electronic energies; relative to separate molecules; closed-shell steps only)

Start: C=CC=C.O=CCBr
1. C/C=C\CC(=O)CBr; ΔE = -119 ± 2 kJ/mol, barrier 157 ± 3 kJ/mol  (addition)
2. C=CC(C)O/C=C/Br; ΔE = -17 ± 2 kJ/mol, barrier 159 ± 2 kJ/mol  (addition)
3. C=C=CCC(O)CBr; ΔE = -20 ± 2 kJ/mol, barrier 168 ± 2 kJ/mol  (addition)
4. C=CCCO/C=C/Br; ΔE = -15 ± 2 kJ/mol, barrier 184 ± 2 kJ/mol  (addition)
5. C=C=CCOCCBr; ΔE = 36 ± 2 kJ/mol, barrier 222 ± 2 kJ/mol  (addition)

Start: C=CC=C.CBr
1. C/C=C\CCBr; ΔE = -94 ± 2 kJ/mol, barrier 235 ± 9 kJ/mol  (addition)
2. C=CC(Br)CC; ΔE = -97 ± 2 kJ/mol, barrier 272 ± 2 kJ/mol
3. CC/C=C\CBr; ΔE = -92 ± 2 kJ/mol, barrier 279 ± 2 kJ/mol
4. C=CC(C)CBr; ΔE = -93 ± 2 kJ/mol, barrier 283 ± 9 kJ/mol
5. C=CCCCBr; ΔE = -91 ± 2 kJ/mol, barrier 307 ± 2 kJ/mol  (addition)

Start: C=C/C=C\OC.COCCBr
1. COC/C=C\CC(CBr)OC; ΔE = -77 ± 3 kJ/mol, barrier 220 ± 9 kJ/mol  (addition)
2. CO/C=C\C(CCCBr)OC; ΔE = -94 ± 3 kJ/mol, barrier 357 ± 3 kJ/mol
3. C=CC[C@@H](OC)[C@H](CBr)OC; ΔE = -84 ± 3 kJ/mol, barrier 369 ± 3 kJ/mol  (addition)

Start: C=C/C=C\OC.OCCCBr
1. CO/C=C\C(C)OCCCBr; ΔE = -65 ± 3 kJ/mol, barrier 212 ± 3 kJ/mol  (addition)
2. CO/C=C\CCOCCCBr; ΔE = -54 ± 3 kJ/mol, barrier 243 ± 3 kJ/mol  (addition)

Start: C=C/C=C/OC.CC#CCBr
1. COC1C=CCC(C)=C1CBr; ΔE = -229 ± 3 kJ/mol, barrier 112 ± 3 kJ/mol  ([4+2] cycloaddition)
2. C=CC(COC)C(C)=C=CBr; ΔE = -65 ± 3 kJ/mol, barrier 156 ± 3 kJ/mol  (addition)

Start: C=C/C=C/OC.N#CCCBr
1. COC1C=CCC(CCBr)=N1; ΔE = -95 ± 3 kJ/mol, barrier 111 ± 3 kJ/mol  ([4+2] cycloaddition)
2. CO/C=C/C(C)N=C=CCBr; ΔE = 35 ± 3 kJ/mol, barrier 169 ± 3 kJ/mol  (addition)
3. C/C=C\[C@@H](OC)[C@H](Br)CC#N; ΔE = -82 ± 3 kJ/mol, barrier 218 ± 3 kJ/mol  (addition)
4. COC/C=C\CC(Br)CC#N; ΔE = -72 ± 3 kJ/mol, barrier 249 ± 9 kJ/mol  (addition)

Start: C=C/C=C/OC.Clc1ccc(CBr)cc1
1. CO[C@@H]1C=CC[C@@]2(CBr)C=CC(Cl)=C[C@@H]12; ΔE = -22 ± 5 kJ/mol, barrier 156 ± 5 kJ/mol  ([4+2] cycloaddition)

Start: C=C/C=C/OC.COCBr
1. C/C=C\C(COCBr)OC; ΔE = -72 ± 3 kJ/mol, barrier 225 ± 3 kJ/mol  (addition)
2. C/C=C\[C@@H](OC)[C@@H](Br)OC; ΔE = -81 ± 3 kJ/mol, barrier 232 ± 3 kJ/mol  (addition)
3. COC/C=C\CCOCBr; ΔE = -69 ± 3 kJ/mol, barrier 270 ± 9 kJ/mol  (addition)
4. CO/C=C/[C@@H](C)[C@@H](Br)OC; ΔE = -100 ± 3 kJ/mol, barrier 351 ± 3 kJ/mol  (addition)